Computed reactions, easiest found (electronic energies, gas phase; products apart; closed-shell steps only)

From CC(C)=C(O)[BH2-][OH+]CP(C)F
* CC(C)=CBOCP(C)F.O, Ea = 25.2 ± 0.8 kcal/mol; reaction energy -36.8 ± 0.8 kcal/mol
* CC(C)C(=[OH+])[BH2-]OCP(C)F, Ea = 52.5 ± 0.8 kcal/mol; reaction energy -16.0 ± 0.8 kcal/mol
* CC(C)=C(O)BO.CP(C)F, Ea = 62.4 ± 0.9 kcal/mol; reaction energy -45.0 ± 0.8 kcal/mol
* C=PC[OH+][BH2-]C(O)=C(C)C.F, Ea = 65.3 ± 0.8 kcal/mol; reaction energy 43.0 ± 0.8 kcal/mol
* C/P=C\[OH+][BH2-]C(O)=C(C)C.F, Ea = 67.8 ± 0.8 kcal/mol; reaction energy 37.0 ± 0.8 kcal/mol

From C/N=N/C(=O)C#CN=C=O
* C/N=N\C(=C=C=O)N=C=O, Ea = 37.3 ± 0.7 kcal/mol; reaction energy -0.8 ± 0.7 kcal/mol
* C/N=N/C1=C=C=NC(=O)O1, Ea = 44.5 ± 0.7 kcal/mol; reaction energy 38.9 ± 0.7 kcal/mol
* C/N=N\C(=O)N=C=C=C=O, Ea = 45.3 ± 0.8 kcal/mol; reaction energy 2.1 ± 0.7 kcal/mol

From C=C=C1C=COCC1
* C=C.C=C=C=CC=O, Ea = 66.6 ± 0.3 kcal/mol; reaction energy 40.3 ± 0.4 kcal/mol
* C=C=C(C=C)CC=O, Ea = 79.4 ± 0.4 kcal/mol; reaction energy 6.1 ± 0.3 kcal/mol

From O=C(CP)C1=NCB1
* C=[N+]=C1[BH-]2OC21CP, Ea = 23.5 ± 0.6 kcal/mol; reaction energy -13.9 ± 0.6 kcal/mol
* PCC1=C=NCBO1, Ea = 44.7 ± 0.6 kcal/mol; reaction energy -6.5 ± 0.6 kcal/mol
* O=C1CP[NH+]2C[BH-]=C12, Ea = 54.3 ± 2.1 kcal/mol; reaction energy -12.5 ± 0.6 kcal/mol

From N[C@H]1CCC[C@H]1OS(=O)(=O)O
* N[C@H]1CCC[C@H]1[OH+]S(=O)(=O)[O-], Ea = 45.0 ± 0.8 kcal/mol; reaction energy 24.7 ± 0.8 kcal/mol
* O=S(=O)(O)N[C@H]1CCC[C@H]1O, Ea = 66.4 ± 0.8 kcal/mol; reaction energy 7.3 ± 0.8 kcal/mol

From CC/C(=C/N)C(O)CCl
* CC/C(C=N)=C\CCl.O, Ea = 41.8 ± 0.6 kcal/mol; reaction energy 10.6 ± 0.6 kcal/mol
* CC/C(C=N)=C/CCl.O, Ea = 44.1 ± 0.6 kcal/mol; reaction energy 14.0 ± 0.6 kcal/mol
* CC/C(C=N)=C\O.CCl, Ea = 60.3 ± 0.6 kcal/mol; reaction energy 17.6 ± 0.6 kcal/mol
* CC/C=C\N.O=CCCl, Ea = 62.4 ± 0.6 kcal/mol; reaction energy 21.3 ± 0.6 kcal/mol
* C=C(O)/C(=C\N)CC.Cl, Ea = 63.7 ± 0.7 kcal/mol; reaction energy 12.3 ± 0.6 kcal/mol
* CC/C(C=N)=C/O.CCl, Ea = 70.5 ± 0.7 kcal/mol; reaction energy 12.4 ± 0.6 kcal/mol
* CCC(=C/N)/C=C/Cl.O, Ea = 72.4 ± 0.6 kcal/mol; reaction energy 12.6 ± 0.6 kcal/mol

From C[C@H]1C=C1[C@]1(C)SC[C@H]1N
* CC1=CC/1=C(\C)C(N)CS, Ea = 50.6 ± 2.1 kcal/mol; reaction energy 5.7 ± 0.7 kcal/mol
* C/C(=C1/C[C@@H]1C)[C@H](N)C=S, Ea = 51.5 ± 2.1 kcal/mol; reaction energy -8.9 ± 0.7 kcal/mol
* C=CN.CC(=S)C1=CC1C, Ea = 52.2 ± 2.2 kcal/mol; reaction energy 21.6 ± 0.7 kcal/mol
* C=C(N)[C@@](C)(S)C1=C[C@@H]1C, Ea = 70.4 ± 2.1 kcal/mol; reaction energy 1.7 ± 0.7 kcal/mol
* C/C(C1=CC1C)=C(\N)CS, Ea = 88.0 ± 0.8 kcal/mol; reaction energy -5.4 ± 0.7 kcal/mol

From C=CC(CC)CONC
* C/C=C/CONC.C=C, Ea = 59.4 ± 0.6 kcal/mol; reaction energy 24.9 ± 0.6 kcal/mol
* C=CC(CC)CO.C=N, Ea = 60.0 ± 0.6 kcal/mol; reaction energy -17.2 ± 0.6 kcal/mol

From CC1(N)OC=C1OC=S
* C/C(N)=C(\C=O)OC=S, Ea = 14.1 ± 0.6 kcal/mol; reaction energy -28.0 ± 0.6 kcal/mol
* C/C(N)=C(/C=O)OC=S, Ea = 16.2 ± 0.6 kcal/mol; reaction energy -28.4 ± 0.6 kcal/mol
* C[C@]12N[C@H](S)OC1=CO2, Ea = 52.5 ± 0.6 kcal/mol; reaction energy 20.9 ± 0.6 kcal/mol

From CC1=C(O)CCCC1=N
* CCCC(=N)C(C)=C=O, Ea = 89.6 ± 0.6 kcal/mol; reaction energy 17.4 ± 0.6 kcal/mol
* C[C@]12C(=N)[C@H]1CC[C@H]2O, Ea = 89.7 ± 2.1 kcal/mol; reaction energy 33.1 ± 0.6 kcal/mol
* CCC/C(O)=C(/C)C#N, Ea = 101.8 ± 0.6 kcal/mol; reaction energy 5.9 ± 0.6 kcal/mol
* C/C=C(\O)CCCC#N, Ea = 105.4 ± 0.6 kcal/mol; reaction energy 9.7 ± 0.6 kcal/mol

From C=C(N=N)C(C)(C)N
* CC(C)(N)C1=NNC1, Ea = 37.5 ± 0.6 kcal/mol; reaction energy 1.5 ± 0.6 kcal/mol
* C=C=NN.CC(C)=N, Ea = 45.6 ± 0.6 kcal/mol; reaction energy 22.2 ± 0.6 kcal/mol
* C=C1N(N)NC1(C)C, Ea = 76.1 ± 0.6 kcal/mol; reaction energy 20.8 ± 0.6 kcal/mol

From C=C1OBCC1(C)C
* CC1(C)CBCC1=O, Ea = 50.6 ± 0.6 kcal/mol; reaction energy 21.8 ± 0.6 kcal/mol
* C.C=C1OBC=C1C, Ea = 79.0 ± 2.1 kcal/mol; reaction energy 11.3 ± 0.6 kcal/mol
* CC1=[O+][BH-]=CC1(C)C, Ea = 82.5 ± 0.6 kcal/mol; reaction energy 35.9 ± 0.6 kcal/mol
* C#CC(C)(C)CBO, Ea = 84.3 ± 0.6 kcal/mol; reaction energy 23.1 ± 0.6 kcal/mol
* C[C-]1O[B+]CC1(C)C, Ea = 89.2 ± 0.6 kcal/mol; reaction energy 73.5 ± 2.1 kcal/mol